[1,5] shift of a group, calculated (gas phase, no zero-point energy; closed-shell steps only)

(barrier, reaction energy; kcal/mol)
CC1=C=C=CC1SO → CC1(SO)C#CC=C1: 23.3 ± 0.6, -6.7 ± 0.7
CC1=C=C=CC1SO → CC1=CC(SO)C#C1: 26.9 ± 0.6, -8.0 ± 0.7
CC(O)N=C=NC(=O)CO → CC(O)O/C(CO)=N\C#N: 37.6 ± 0.7, 0.7 ± 0.7
FOC1C=C(F)N=NN1Cl → FO[C@H]1N=NN=C(F)[C@@H]1Cl: 42.0 ± 0.7, -15.4 ± 0.7
CC1=CN=C(C)C1C → CC1=CC(C)(C)N=C1: 42.2 ± 0.6, -0.3 ± 0.6
C=C=C/N=C(/C)C(C)=O → C=C(C)/C=N\C(C)=C=O: 54.5 ± 0.6, -4.5 ± 0.6
CC1=CC2C1=NN2C#CCl → CC1=C2N=N[C@H]2[C@H]1C#CCl: 54.6 ± 1.0, -1.9 ± 0.7
C=C1N=CNC1O → N=C/N=C1/CC1O: 62.3 ± 0.5, 40.0 ± 0.5
O=C1C(F)=C(Cl)CC1O → C=C(Cl)/C(F)=C1/OC1O: 66.9 ± 0.6, 47.3 ± 0.6
CC1C=CN=C(N(C)C)O1 → CN(C)C1(C)N=CC=CO1: 69.2 ± 0.7, 11.2 ± 0.7
C=CN=C=C(Cl)CC(=C)C → C=C(C)CC#C/N=C/CCl: 71.0 ± 2.1, 5.5 ± 0.7
CN/C(Br)=N\C=O → CO/C=N\C(=N)Br: 76.4 ± 0.5, 19.2 ± 0.5